Calculated reaction energies (gas phase, no zero-point energy; products apart; closed-shell steps only; ±0.019 eV)

COC(=O)OCS(C)(=O)=O
- C=O.COC(=O)OS(C)=O: ΔE = 1.17 eV  (loss of formaldehyde)
- COC(=O)OC=S(C)(=O)O: ΔE = 2.11 eV  ([1,3] hydrogen shift)
- C=S(=O)(O)COC(=O)OC: ΔE = 1.98 eV  ([1,3] hydrogen shift)
- C=S1(=O)COC(O)(OC)O1: ΔE = 2.54 eV
- COC1(O)CS(=O)(=O)CO1: ΔE = 0.59 eV
- C=O.COS(C)=O.O=C=O: ΔE = 0.81 eV
- COC(=O)CS(=O)(=O)CO: ΔE = 0.15 eV

---

CC(=O)C(=O)CC1=CCC1
- C=CC(=C)CC(=O)C(C)=O: ΔE = -0.39 eV  (ring opening)
- C[C@@]1(O)C(=O)CC2=CC[C@@H]21: ΔE = 0.14 eV
- C=C1OC2(CCC2)CC1=O: ΔE = -0.35 eV
- CC(=O)/C(O)=C/C1=CCC1: ΔE = -0.18 eV  ([1,3] hydrogen shift)
- CCC=C=CC(=O)C(C)=O: ΔE = 0.08 eV

---

C/C(Cl)=C(\C)Br
- Br.C=C=C(C)Cl: ΔE = 1.44 eV  (loss of hydrogen bromide)
- C=C=C(C)Br.Cl: ΔE = 1.34 eV  (loss of hydrogen chloride)
- C=C(Cl)C(C)Br: ΔE = 0.01 eV  ([1,3] hydrogen shift)
- C=C(Br)C(C)Cl: ΔE = 0.06 eV  ([1,3] hydrogen shift)
- C/C(Cl)=C/CBr: ΔE = -0.08 eV